Computed reactions, easiest found (gas phase, electronic energies; reactants and products apart; closed-shell steps only; machine-learned potential)

reaction, barrier, reaction energy (kJ/mol)
C=C=C(F)C(=C)CC(C)CC -> C=C=C(F)[C@@]1(C)C[C@@H](C)[C@@H]1C | 263 ± 9 | 6 ± 3
C=C=C(F)C(=C)CC(C)CC -> C=C=C(F)/C(C)=C\C(C)CC | 343 ± 3 | 6 ± 3
C=C=C(F)C(=C)CC(C)CC -> C=C=C(F)C1C[C@@H](C)[C@H](C)C1 | 436 ± 3 | -62 ± 3
CSC1(C)CCN1CN -> C=C(C)SC.C=NCN | 244 ± 9 | 61 ± 3
CSC1(C)CCN1CN -> C=N.CSC1(C)CCN1 | 246 ± 3 | 98 ± 3
CSC1(C)CCN1CN -> CC(=S)CCN(C)CN | 276 ± 3 | -16 ± 3
NC1=NNCC(S)S1 -> NC(=S)NNCC=S | 124 ± 2 | 36 ± 2
NC1=NNCC(S)S1 -> N/C(S)=N/NCC=S | 191 ± 2 | 78 ± 2
NC1=NNCC(S)S1 -> C=CS.N=NC(N)=S | 210 ± 2 | 138 ± 2
NC1=NNCC(S)S1 -> N=C1NNCC(S)S1 | 226 ± 2 | 30 ± 2
NC1=NNCC(S)S1 -> N=C=NNCC(S)S | 284 ± 3 | 120 ± 2
C=CN(C)C=S.CCN1SC(N)=C1C -> C=CN(C)C(S)NC1=C(C)N(CC)S1 | 157 ± 4 | 17 ± 4
C=C1C(=O)C1=O.O/N=C/N1CS1 -> O=C1C(O)=C1CO/N=C/N1CS1 | 67 ± 4 | -149 ± 4
C/C=C(/N)CC#CO -> CCC1(N)CC1=C=O | 132 ± 2 | -55 ± 2
C/C=C(/N)CC#CO -> C=CC1(N)C/C1=C\O | 188 ± 2 | -2 ± 2
C/C=C(/N)CC#CO -> C/C=C(/N)CC=C=O | 259 ± 2 | -125 ± 2
CC(C)(C)C(C)(C)CCO -> C=CC(C)(C)C(C)(C)C.O | 290 ± 2 | 41 ± 2
CC(C)(C)C(C)(C)CCO -> CC(C)=CCO.CC(C)C | 433 ± 2 | 71 ± 2
CC(C)(C)C(C)(C)CCO -> C=C(C)C.CC(C)CCO | 442 ± 2 | 74 ± 2
O=C[C@@]1(O)[SiH2]C[C@@H]1Cl -> OC1=CO[SiH2]CC1Cl | 108 ± 2 | -145 ± 2
O=C[C@@]1(O)[SiH2]C[C@@H]1Cl -> O=C/C(O)=C\C[SiH2]Cl | 176 ± 2 | -164 ± 2
O=C[C@@]1(O)[SiH2]C[C@@H]1Cl -> O=C=C(O)[SiH2]CCCl | 232 ± 9 | 21 ± 2